Lowest calculated barriers found (gas phase, no zero-point energy; products apart; closed-shell steps only)

Reactant: CC1=C(C=O)C(=O)C(C)CC1
Product: C=C1CCC(C)C(=O)/C1=C/O
Barrier: 1.30 ± 0.02 eV
Reaction energy: 0.35 ± 0.02 eV

Reactant: CC1=C(C=O)C(=O)C(C)CC1
Product: C[C@@H]1CC[C@@H]2C[C@]2(C=O)C1=O
Barrier: 2.98 ± 0.09 eV
Reaction energy: 0.42 ± 0.02 eV

Reactant: CC1=C(C=O)C(=O)C(C)CC1
Product: C=CCCC(C)C(=C=O)C=O
Barrier: 3.17 ± 0.09 eV
Reaction energy: 1.20 ± 0.02 eV

Reactant: CC1=C(C=O)C(=O)C(C)CC1
Product: CC1=C(O)C(C=O)=C(C)CC1
Barrier: 3.19 ± 0.02 eV
Reaction energy: 0.32 ± 0.02 eV

* * *

Reactant: C=C=C=CC(C)(C)F
Product: C=C=C=CC(=C)C.F
Barrier: 2.43 ± 0.03 eV
Reaction energy: 0.51 ± 0.02 eV

Reactant: C=C=C=CC(C)(C)F
Product: C=C=C(F)C=C(C)C
Barrier: 2.72 ± 0.02 eV
Reaction energy: -0.12 ± 0.02 eV

Reactant: C=C=C=CC(C)(C)F
Product: C=C=C=C=C(C)C.F
Barrier: 2.93 ± 0.02 eV
Reaction energy: 0.94 ± 0.03 eV

Reactant: C=C=C=CC(C)(C)F
Product: C=C(F)C1=CC1(C)C
Barrier: 3.05 ± 0.03 eV
Reaction energy: 0.48 ± 0.03 eV

Reactant: C=C=C=CC(C)(C)F
Product: CC#C[C@@H]1C[C@@]1(C)F
Barrier: 3.21 ± 0.02 eV
Reaction energy: -0.04 ± 0.02 eV

* * *

Reactant: N=C1C=NC2NCC2=C1Br
Product: [NH-]C1=C(Br)[C@@H]2C=[NH+][C@@H]2N=C1
Barrier: 2.75 ± 0.03 eV
Reaction energy: 2.18 ± 0.13 eV

Reactant: N=C1C=NC2NCC2=C1Br
Product: [NH-]C1=C(Br)[C@@]23CN2[C@H]3[NH+]=C1
Barrier: 3.01 ± 0.03 eV
Reaction energy: 2.17 ± 0.09 eV

Reactant: N=C1C=NC2NCC2=C1Br
Product: NC1=C(Br)[C@@]23CN2[C@H]3N=C1
Barrier: 3.53 ± 0.03 eV
Reaction energy: 0.43 ± 0.03 eV

Reactant: N=C1C=NC2NCC2=C1Br
Product: N=CC1=C(Br)C(=N)CN=C1
Barrier: 3.68 ± 0.03 eV
Reaction energy: -0.86 ± 0.03 eV